[3+2] cycloaddition, calculated reaction energy (gas phase, no zero-point energy; relative to the pair in contact; ±0.7 kcal/mol)

reaction energy in kcal/mol
O=P([O-])(O)O.[N-]=[N+]=NCOc1ccccc1 | [O-]P1(O)(O)ON=NN1COc1ccccc1 | 38
C=[NH2+].[N-]=[N+]=NCC1CC1 | C1N=NN(CC2CC2)[NH2+]1 | 4
[N-]=[N+]=NCC=O.[N-]=[N+]=[N-] | [N-]=[N+]=NCC1N=N[N-]O1 | 19
[N-]=[N+]=NCC=O.[N-]=[N+]=[N-] | [N-]=[N+]=NCC1[N-]N=NO1 | 19
[N-]=[N+]=NCc1ccncc1.[N-]=[N+]=[N-] | [N-]=[N+]=NCC1=CC=N[C@H]2N=N[N-][C@@H]12 | 30